Computed reactions and barriers (electronic energies, gas phase; products apart; closed-shell steps only; ±0.7 kcal/mol)

CCC(/C=N\F)SC(=[NH:1])[OH:2]>>CCC(/C=N\F)SC([NH2:1])=[O:2]
broken O2–H3; formed N1–H3
ΔE -16.9 kcal/mol, barrier 31.5 kcal/mol

CCC(/C=N\F)[S:1][C:2](=N)[OH:3]>>CCC(/C=N\F)[SH:1].N=[C:2]=[O:3]
broken S1–C2, O3–H4; formed S1–H4
ΔE 1.7 kcal/mol, barrier 45.4 kcal/mol

C[CH2:1][CH:2](/C=N\F)[S:3]C(O)=[NH:4]>>C/[CH:1]=[CH:2]/C=N\F.OC(=[S:3])[NH2:4]
broken C1–H5, C2–S3; formed N4–H5
ΔE 3.0 kcal/mol, barrier 48.5 kcal/mol

CC[CH:1](/[CH:2]=N\F)[S:3]C(O)=[NH:4]>>CC[CH:1]=[C:2]=NF.OC(=[S:3])[NH2:4]
broken C1–S3, C2–H5; formed N4–H5
ΔE 22.5 kcal/mol, barrier 62.8 kcal/mol

CCC(SC(=N)O)/[CH:1]=[N:2]\[F:3]>>CCC(SC(=N)O)[C:1]#[N:2].[FH:3]
broken C1–H4, N2–F3; formed F3–H4
ΔE -42.5 kcal/mol, barrier 64.2 kcal/mol

CCC(SC(=[NH:3])[OH:4])/[CH:1]=[N:2]\F>>CCC1SC(=[O:4])[NH:3][N:2](F)[CH2:1]1
broken O4–H5; formed C1–H5, N2–N3
ΔE -4.3 kcal/mol, barrier 78.1 kcal/mol

FC(F)(F)c1ccc(/[CH:1]=[CH:2]\[CH2:3][SiH3])cc1>>FC(F)(F)c1ccc([C@@H:1]2[CH2:2][C@H:3]2[SiH3])cc1
broken C3–H4; formed C1–C3, C2–H4
ΔE 6.2 kcal/mol, barrier 70.7 kcal/mol

O=C1CCC(F)/C(=N/[CH3:2])C1=[CH2:1]>>O=C1CCC(F)C(N=[CH2:2])=C1[CH3:1]
broken C2–H3; formed C1–H3
ΔE -6.6 kcal/mol, barrier 30.1 kcal/mol

C=C1C(=O)CCC(F)/C1=[N:1]/[CH3:2]>>C=C1C(=O)CCC(F)[C-]1[NH+:1]=[CH2:2]
broken C2–H3; formed N1–H3
ΔE 21.1 kcal/mol, barrier 67.9 kcal/mol